Lowest calculated barriers found (gas phase, no zero-point energy; products apart; ±2 kJ/mol)

# CCC(=O)C(=O)NS
- CCC(=O)/C(O)=N\S: barrier 202 kJ/mol, reaction energy 39 kJ/mol  ([1,3] hydrogen shift)
- CCC=O.O=C=NS: barrier 434 kJ/mol, reaction energy 94 kJ/mol